Lowest calculated barriers found (electronic energies, gas phase; reactants and products apart; closed-shell steps only)

From C=C(C)C(O)F.FC1=NOCN1
→ CC(C)(C(O)F)N1OCN=C1F: ΔE -94 ± 4 kJ/mol; barrier 137 ± 4 kJ/mol  (addition)
→ C[C@H](CN1OCN=C1F)[C@H](O)F: ΔE -97 ± 4 kJ/mol; barrier 146 ± 4 kJ/mol  (addition)
→ C=C(CN1OCN[C@H]1F)[C@H](O)F: ΔE -50 ± 4 kJ/mol; barrier 201 ± 4 kJ/mol  (addition)
From CN1N=C(C/N=C\S)[C@H]2C[C@H]21
→ C[N+]1=CCC=C(C/N=C\S)[N-]1: ΔE +21 ± 3 kJ/mol; barrier 59 ± 3 kJ/mol  (ring opening)
→ C=C/C=C(C/N=C\S)\N=N\C: ΔE +29 ± 3 kJ/mol; barrier 223 ± 9 kJ/mol
From CON(C(=N)F)C(C)C(C)C
→ CON(C#N)C(C)C(C)C.F: ΔE +53 ± 3 kJ/mol; barrier 207 ± 3 kJ/mol  (loss of hydrogen fluoride)
→ C=CC(C)C.CO/N=C(\N)F: ΔE +69 ± 3 kJ/mol; barrier 228 ± 3 kJ/mol
From CC1=C2CC1CO2
→ C=C1OCC=C1C: ΔE -432 ± 8 kJ/mol; barrier 58 ± 8 kJ/mol  (ring opening)
→ C[C@]12C[C@H]1CC2=O: ΔE -381 ± 8 kJ/mol; barrier 67 ± 9 kJ/mol  ([1,3] shift of a group)
From C1=C2OC2SN1.CC1=P2(C#N)NC12
→ CC1=P2(C(=N)C34C=NSC3O4)NC12: ΔE -266 ± 4 kJ/mol; barrier 85 ± 4 kJ/mol  (addition)
From C=C(C)/C(ON)=C(/N)CC
→ C=C(C)C(O[NH-])C(=[NH2+])CC: ΔE +208 ± 9 kJ/mol; barrier 271 ± 9 kJ/mol  ([1,3] hydrogen shift)
From C/C=N/C(=O)S.NC(=S)C(=O)F
→ CC(/N=C(\O)S)NC(=S)C(=O)F: ΔE -48 ± 4 kJ/mol; barrier 71 ± 4 kJ/mol  (addition)
→ C/C=N/C(=S)OC(N)(S)C(=O)F: ΔE +30 ± 4 kJ/mol; barrier 81 ± 4 kJ/mol  (addition)
→ C[C@H]1N=C(S)O[C@](F)(C(N)=S)O1: ΔE -22 ± 4 kJ/mol; barrier 86 ± 4 kJ/mol  ([4+2] cycloaddition)
→ C[C@H]1N=C(S)OS[C@@]1(N)C(=O)F: ΔE +29 ± 4 kJ/mol; barrier 145 ± 4 kJ/mol  ([4+2] cycloaddition)
From C=C(C)/N=C(/N)O
→ CC(C)=NC(N)=O: ΔE -61 ± 2 kJ/mol; barrier 77 ± 2 kJ/mol  ([1,5] hydrogen shift)
→ C=C(C)N=C=O.N: ΔE +30 ± 2 kJ/mol; barrier 184 ± 2 kJ/mol  (loss of ammonia)
→ CC1=NC(N)(O)C1: ΔE +71 ± 2 kJ/mol; barrier 201 ± 2 kJ/mol  (ring closure (ring of 4))
→ C=C(C)N=C=N.O: ΔE +101 ± 2 kJ/mol; barrier 267 ± 2 kJ/mol  (loss of water)
→ C.C=C=NC(N)=O: ΔE +81 ± 2 kJ/mol; barrier 273 ± 2 kJ/mol  (loss of methane)
From CC[C@H]1C[C@@]1(Br)C#CCO
→ C/C=C/CC(Br)=C=CCO: ΔE -30 ± 3 kJ/mol; barrier 168 ± 3 kJ/mol
→ Br.CCC1CC1=C=C=CO: ΔE +128 ± 3 kJ/mol; barrier 235 ± 3 kJ/mol  (loss of hydrogen bromide)
→ CCCCC(Br)=C=C=CO: ΔE -14 ± 3 kJ/mol; barrier 306 ± 3 kJ/mol
→ CCC(C)C(Br)=C=C=CO: ΔE -21 ± 3 kJ/mol; barrier 307 ± 3 kJ/mol
From N[C@H]1O[C@H]1C(Br)=C=O
→ NC(=O)/C(Br)=C\C=O: ΔE -178 ± 2 kJ/mol; barrier 27 ± 2 kJ/mol
→ NC1C=C(Br)C(=O)O1: ΔE -206 ± 2 kJ/mol; barrier 126 ± 2 kJ/mol  ([1,3] shift of a group)
→ N=CC(O)C(Br)=C=O: ΔE -52 ± 2 kJ/mol; barrier 135 ± 2 kJ/mol
→ NC1OC=C(Br)C1=O: ΔE -139 ± 2 kJ/mol; barrier 171 ± 3 kJ/mol  ([1,3] shift of a group)
→ O=C1N[C@H]2O[C@H]2[C@@H]1Br: ΔE -149 ± 2 kJ/mol; barrier 213 ± 2 kJ/mol
From NC1=CC=CCC1(F)Cl
→ Cl.Nc1ccccc1F: ΔE -51 ± 3 kJ/mol; barrier 142 ± 3 kJ/mol  (loss of hydrogen chloride)
→ F.Nc1ccccc1Cl: ΔE -76 ± 3 kJ/mol; barrier 195 ± 3 kJ/mol  (loss of hydrogen fluoride)
→ N[C@H]1C=CC=C[C@@]1(F)Cl: ΔE +24 ± 3 kJ/mol; barrier 197 ± 3 kJ/mol  ([1,5] hydrogen shift)
→ NC1=C(Cl)CC(F)C=C1: ΔE +5 ± 3 kJ/mol; barrier 229 ± 3 kJ/mol  ([1,5] shift of a group)
→ N=C1C=CCCC1(F)Cl: ΔE -8 ± 3 kJ/mol; barrier 308 ± 3 kJ/mol  ([1,5] hydrogen shift)
→ F[C@]1(Cl)C[C@@H]2[CH-]C=C1[NH2+]2: ΔE +273 ± 3 kJ/mol; barrier 337 ± 3 kJ/mol  (ring closure (ring of 5))
→ Cl.N#C/C=C\[C@H]1C[C@@H]1F: ΔE +150 ± 3 kJ/mol; barrier 477 ± 3 kJ/mol  (loss of hydrogen chloride)
From CC1C=CC1=S.O=C1N=CC1S
→ C[C@H]1C2=C[C@@H]1[C@@H]1[C@H](S)C(=O)N1S2: ΔE +9 ± 4 kJ/mol; barrier 120 ± 4 kJ/mol  ([4+2] cycloaddition)
→ C[C@H]1C2=C[C@@H]1O[C@@]1(N=C[C@@H]1S)S2: ΔE +123 ± 4 kJ/mol; barrier 147 ± 4 kJ/mol  ([4+2] cycloaddition)
→ C[C@H]1C(=S)C[C@H]1N1C=C(S)C1=O: ΔE -83 ± 4 kJ/mol; barrier 152 ± 4 kJ/mol  (addition)